Computed reactions, easiest found (gas phase, electronic energies; reactants and products apart; closed-shell steps only; machine-learned potential)

reaction, barrier, reaction energy (kcal/mol)
C[SiH2]C=C=N.NCC(=S)N=O -> C[SiH2]C(C#N)ONC(=S)CN | 8 ± 2 | -47 ± 2
C[SiH2]C=C=N.NCC(=S)N=O -> C[SiH2]C(C#N)N(O)C(=S)CN | 9 ± 2 | -57 ± 2
C[SiH2]C=C=N.NCC(=S)N=O -> C[SiH2][C@H](C#N)[C@](S)(CN)N=O | 10 ± 2 | -43 ± 2
C[SiH2]C=C=N.NCC(=S)N=O -> C[SiH2]C1C(=N)SC(CN)=[N+]1[O-] | 13 ± 2 | -54 ± 2
CC/C=C/CF.O=CSN=C=S -> C/C=C\[C@H](CF)[C@@H](O)SN=C=S | 33 ± 1 | -11 ± 1
CC/C=C/CF.O=CSN=C=S -> CCC(/C=C/F)C(=S)NSC=O | 38 ± 1 | -16 ± 1
CC/C=C/CF.O=CSN=C=S -> CC[C@H](SC#N)[C@H](CF)SC=O | 44 ± 2 | -32 ± 1
CC/C=C/CF.O=CSN=C=S -> CC[C@H]([S+]=C=N[S-])[C@@H](C=O)CF | 55 ± 1 | 0 ± 1
CC/C=C/CF.O=CSN=C=S -> CCC(CCF)C(=O)SN=C=S | 59 ± 1 | -33 ± 1
C=C(F)C12[CH-][S+]1O2.NC([O-])=[PH]=[NH2+] -> CC(F)(OC(=N)PN)C12[CH-][S+]1O2 | 41 ± 1 | -5 ± 1
C=C(CN)N1SS1.COCC(N)S -> C/C=C(/CN)N1SS1.NC(S)CO | 100 ± 1 | -13 ± 1
CON([SiH3])[C@H](C)[SiH2]S[C@H](C)N -> CC=N.CON([SiH3])C(C)[SiH2]S | 34 ± 1 | 17 ± 1
CON([SiH3])[C@H](C)[SiH2]S[C@H](C)N -> CO[SiH2]N[C@H](C)[SiH2]S[C@H](C)N | 42 ± 2 | -77 ± 1
CON([SiH3])[C@H](C)[SiH2]S[C@H](C)N -> C/N=C/[SiH2]SC(C)N.CO[SiH3] | 54 ± 1 | -26 ± 1
CON([SiH3])[C@H](C)[SiH2]S[C@H](C)N -> C=CS[SiH2]C(C)N([SiH3])OC.N | 74 ± 1 | 18 ± 1
O=C(F)/N=C1/CP1 -> C=C1N=C(F)OP1 | 17 ± 1 | -20 ± 1
O=C(F)/N=C1/CP1 -> O/C(F)=N\C1=PC1 | 26 ± 1 | 9 ± 1
O=C(F)/N=C1/CP1 -> C=C(N=C=O)PF | 27 ± 1 | -33 ± 1
O=C(F)/N=C1/CP1 -> F.O=C=NC1=PC1 | 40 ± 1 | 9 ± 1
N=C1CNO1 -> C=N.N=C=O | 35 ± 2 | -41 ± 1
N=C1CNO1 -> NC1=CNO1 | 91 ± 1 | 15 ± 1
N=C1CNO1 -> CNOC#N | 91 ± 1 | 4 ± 1
N#CC(=O)OC(F)(Cl)N=O -> N#CC(=O)ON(Cl)C(=O)F | 40 ± 1 | -4 ± 1
N#CC(=O)OC(F)(Cl)N=O -> O=N/N=C1/C(=O)OC1(F)Cl | 45 ± 1 | 14 ± 1
N#CC(=O)OC(F)(Cl)N=O -> N#CC(=O)F.O=NC(=O)Cl | 53 ± 1 | 5 ± 2
N#CC(=O)OC(F)(Cl)N=O -> N#CC(=O)OO/N=C(/F)Cl | 67 ± 1 | 45 ± 1